[1,4] hydrogen shift: 6 computed examples (electronic energies, gas phase; from a machine-learned potential)

(reaction energy, barrier; eV)
- C=CCC/C([O-])=C\N → [CH2-]/C=C\C/C(O)=C\N: 0.72 ± 0.02, 0.84 ± 0.02
- CC(=O)C/C=C(/C)[O-] → C/C(O)=C/C=C(\C)[O-]: 0.48 ± 0.01, 0.94 ± 0.01
- C=C([O-])CO → CC(=O)C[O-]: 0.46 ± 0.01, 1.09 ± 0.01
- CP(C)C/C([O-])=C/Cc1ccccc1 → CP(C)C/C(O)=C/[CH-]c1ccccc1: 0.85 ± 0.04, 1.33 ± 0.04
- C=C([O-])CC=O → C=C(O)C[C-]=O: 1.30 ± 0.01, 1.34 ± 0.01
- C=C([O-])CC → [CH2-]CC(C)=O: 1.59 ± 0.01, 2.15 ± 0.01